Ring closure (ring of 4), calculated (electronic energies, gas phase; closed-shell steps only; ±0.6 kcal/mol)

barrier, reaction energy in kcal/mol
C=C(SNC)C(F)=S | CNSC1=C(F)SC1 | 36 | +10
N/C=C/C1=CCCC1 | N[C@H]1C=C2CCC[C@@H]21 | 46 | +26
C/C=C(/Br)C(=N)CN | CC1NC(CN)=C1Br | 54 | +15
[SiH3]C(/C=C/Cl)=N\CBr | [SiH3]C1=CC(Cl)N1CBr | 34 | +9
C=CC(=S)ON | NOC1=CCS1 | 40 | +15
C=C/N=C(/N)C(=O)O | NC1(C(=O)O)CC=N1 | 31 | +12
CN=C=CN=C=O | C/N=C1/C=NC1=O | 39 | +8
C=C/C(=C/Cl)C(C)N | C[C@H](N)C1=CC[C@H]1Cl | 38 | +5
NC1C=C1C=O | N[C@H]1C2=CO[C@H]21 | 65 | +48
C=CC(=S)C(O)F | OC(F)C1=CCS1 | 33 | +5
C=C(SC=N)C1=CCC1Cl | N=CSC1=C2[C@H](C1)C[C@@H]2Cl | 56 | +31
C=N/C(C)=C(\O)C(C)=O | CC(=O)C1(O)CN=C1C | 53 | +5